Ring closure (ring of 4): 12 computed examples (gas phase, electronic energies; closed-shell steps only; machine-learned potential, ±0.03 eV)

reaction energy in eV
- C=C(NS)C(Br)=C=S → S=C1CC(NS)=C1Br: -0.44
- N#CC#CC#CCN → N#CC#CC1=[C-]C[NH2+]1: +2.50
- C=C(C(=C)[C@H](O)Cl)[C@H](C)O → C[C@H](O)C1=C([C@H](O)Cl)CC1: +0.03
- C[Si](C)(C)O/C=C\C(=O)O → C[Si](C)(C)OC1C=C(O)O1: +1.65
- C[Si](C)(C)O/C=C\[N+](=O)[O-] → C[Si](C)(C)OC1C=[N+]([O-])O1: +0.66
- C=C(F)C(N)SC=S → C=C(F)[C@H]1[NH2+][C@H]([S-])S1: +1.34
- C=C1C(C)=C[SiH2]CC1C → CC1=C2C[C@H]1[SiH2]C[C@H]2C: +1.76
- C[Si](C)(C)O/C=C/[N+](=O)[O-] → C[Si](C)(C)OC1C=[N+]([O-])O1: +0.79
- CC/C=C(/C=N)C(C)(C)O → CCC1NC=C1C(C)(C)O: +0.70
- C=C(N)N=C(C)C → CC1(C)CC(N)=N1: -0.08
- C=C/C=C/O[Si](C)(C)C → C[Si](C)(C)OC1C=CC1: +0.59
- C=C/C(O)=C(/N)F → NC1(F)CC=C1O: +0.23